Retro-[4+2] cycloaddition: 12 computed examples (electronic energies, gas phase; products apart; closed-shell steps only; ±0.6 kcal/mol)

(reaction energy; kcal/mol)
- CCC1=C(O)ON(C)CC1 → C=C(CC)C(=O)O.C=NC: -24
- C1=C2COC2CNO1 → C=N.O=CC1=COC1: -15
- CCC1CC(C)=C=C(F)O1 → C=CCC.CC#CC(=O)F: -6
- CC1=NCC=C=C1Br → C=CC#CBr.CC#N: 1
- CC/C=C1\OCC=CN1C → C=C/C=N/C.CCC=C=O: 21
- NC1(O)CC=CNN1 → C=CC=N.N=C(N)O: -3
- O=C1CCOC(F)=C1Br → C=C.O=C=C(Br)C(=O)F: 25
- CC1=NC(C)CCS1 → C/C=N/C(C)=S.C=C: 42
- CCC1CC=COC1 → C=CC=O.C=CCC: 28
- CN1COC(Cl)(OCl)C(Cl)=N1 → C/N=N/C(Cl)=C(/Cl)OCl.C=O: 42
- CC1=NC(C)CCS1 → C/C=N\C(C)=S.C=C: 43
- CCS[C@H]1C(=N)C=CC[C@H]1N → C=CC=C=N.CCS/C=C\N: 50